Calculated barriers (electronic energies, gas phase; closed-shell steps only; ±0.02 eV)

reaction, barrier (eV)
CCC(C)(C)[SiH2]F -> CC=C(C)C.F[SiH3] | 2.97
CCC(C)(C)[SiH2]F -> C=C(C)CC.F[SiH3] | 3.12
CCC(C)(C)[SiH2]F -> CC[SiH](F)C(C)C | 3.51
CCC(C)(C)[SiH2]F -> CC[SiH2]C(C)(C)F | 3.69
CCC(C)(C)[SiH2]F -> CC(C)CC[SiH2]F | 4.28
CCC(C)(C)[SiH2]F -> C=C.CC(C)[SiH2]F | 4.61
CCC(C)(C)[SiH2]F -> CC(C)C(C)[SiH2]F | 5.20